Computed reactions and their energies (gas phase, no zero-point energy; reactants and products apart; closed-shell steps only)

From CS(=O)COC(=O)O

| product | reaction energy (eV) |
|---|---|
| CS(=O)CO.O=C=O | -0.30 ± 0.02 |
| C[S+](O)[CH-]OC(=O)O | 1.24 ± 0.02 |
| [CH2-][S+](O)COC(=O)O | 1.14 ± 0.02 |
| [CH2-][S+]1COC(O)(O)O1 | 1.35 ± 0.02 |
| C[S+]1[CH-]OC(O)(O)O1 | 2.35 ± 0.02 |

From C#C[SiH](C)COC

| product | reaction energy (eV) |
|---|---|
| C#C[Si](=C)C.CO | 1.32 ± 0.02 |
| C#C[Si](C)(C)OC | -2.14 ± 0.02 |
| C/C=C1\OC[SiH]1C | -0.52 ± 0.02 |
| C#C.C=[SiH]COC | 2.78 ± 0.02 |
| C#C.CO/C=[SiH]\C | 2.59 ± 0.02 |

From C#COC(=S)OC1(O)CC1

| product | reaction energy (eV) |
|---|---|
| C=C=O.O=C1CC1.O=C=S | -1.39 ± 0.03 |
| C#COC(O)=S.O=C1CC1 | 0.83 ± 0.03 |
| C#COC1(O)CC1.O=C=S | -0.87 ± 0.03 |
| C#COC1(S)OC2(CC2)O1 | 0.68 ± 0.03 |

From FB(F)F.OCc1ccco1

| product | reaction energy (eV) |
|---|---|
| F.OCc1cc(B(F)F)co1 | 1.06 ± 0.03 |
| OC=C=C/C=C\[OH+][B-](F)(F)F | 1.06 ± 0.03 |

From CCNCC[C@]1(CF)[SiH2][C@@H]1C

| product | reaction energy (eV) |
|---|---|
| C=NCC.C[C@H]1[SiH2][C@]1(C)CF | 0.85 ± 0.03 |

From C=CC(=C)OC.COC(=O)C=O

| product | reaction energy (eV) |
|---|---|
| C=C=C(CC(O)C(=O)OC)OC | -0.20 ± 0.02 |
| COC1=CCC(C=O)(OC)OC1 | -0.47 ± 0.02 |
| C=C(CCC(=O)C(=O)OC)OC | -1.23 ± 0.02 |
| C=CC1(OC)COC(OC)=CO1 | 0.28 ± 0.02 |

From COC=O

| product | reaction energy (eV) |
|---|---|
| CO.[C-]#[O+] | 0.59 ± 0.01 |
| C.O=C=O | -1.03 ± 0.01 |
| OC1CO1 | 1.25 ± 0.01 |
| C=O.[CH]O | 4.10 ± 0.01 |

From CC(=O)CCOC(=O)O

| product | reaction energy (eV) |
|---|---|
| C=CC(C)=O.O=C(O)O | 0.64 ± 0.02 |
| C/C(O)=C/COC(=O)O | 0.42 ± 0.02 |
| C=C=O.CCOC(=O)O | 1.18 ± 0.02 |

From C=CN(C)C.C[Si](C)(C)C=O

| product | reaction energy (eV) |
|---|---|
| CC(C(=O)[Si](C)(C)C)N(C)C | -1.23 ± 0.03 |
| CC(C[Si](C)(C)C=O)N(C)C | -0.78 ± 0.03 |
| C/N=C/CC(OC)[Si](C)(C)C | -0.75 ± 0.03 |

From CB(N)[C@H](C)[C@@H](C)F

| product | reaction energy (eV) |
|---|---|
| C/C=C/C.CB(N)F | -0.79 ± 0.02 |
| C/C=C(\C)B(C)N.F | 0.53 ± 0.02 |
| C=CC(C)B(C)N.F | 0.77 ± 0.02 |
| C.C[C@@H](F)[C@@H](C)B=N | 1.44 ± 0.02 |
| CB=N.CCC(C)F | 1.32 ± 0.02 |

From CC1=C(N)N(C)NC1N

| product | reaction energy (eV) |
|---|---|
| C[C@H]1C(N)=[N+](C)[N-][C@@H]1N | 0.66 ± 0.03 |
| CC1=C([NH-])[NH+](C)NC1N | 1.49 ± 0.03 |
| C/N=C(/N)[C@]1(C)N[C@@H]1N | -0.24 ± 0.03 |
| CC(C=N)/C(N)=[N+](/C)[NH-] | 1.34 ± 0.03 |

From C1=CCC=C1.C=O

| product | reaction energy (eV) |
|---|---|
| C1=C[C@H]2C[C@@H]1CO2 | -0.60 ± 0.01 |
| OCC1C=CC=C1 | -0.81 ± 0.01 |
| O=CC1C=CCC1 | -1.14 ± 0.01 |
| O=CC1CC=CC1 | -1.16 ± 0.01 |
| COC1C=CC=C1 | -0.24 ± 0.01 |